Partners for C#CCC1CN1: lowest computed barriers found (electronic energies, gas phase; relative to separate molecules; closed-shell steps only)

| partner | products | barrier (eV) | reaction energy (eV) |
|---|---|---|---|
| nitrone | CN1CC=C(CC2CN2)O1 | 0.56 ± 0.03 | -2.06 ± 0.03 |
| hydroxyborane | OB/C=C/CC1CN1 | 0.70 ± 0.02 | -2.14 ± 0.02 |
| hydrogen bromide | C=C(Br)CC1CN1 | 1.42 ± 0.02 | -1.40 ± 0.02 |
| phenol | C=C(C[C@@H]1CN1)[C@@H]1C=CC=CC1=O | 1.47 ± 0.04 | -0.77 ± 0.04 |
| pyridine | C1=C[C@@H]2C=N[C@H]1C=C2C[C@H]1CN1 | 1.49 ± 0.04 | -0.62 ± 0.04 |
| formic acid | O=CO/C=C/CC1CN1 | 1.60 ± 0.03 | -1.09 ± 0.03 |
| methanol | C=C(CC1CN1)OC | 2.08 ± 0.02 | -1.49 ± 0.02 |
| methanethiol | C=C(CC1CN1)SC | 2.21 ± 0.03 | -1.61 ± 0.02 |
| ethanol | CCO/C=C/CC1CN1 | 2.30 ± 0.03 | -1.34 ± 0.03 |
| hydrazine | C=C(CC1CN1)NN | 3.03 ± 0.09 | -1.65 ± 0.02 |
| trimethylphosphine | C=C(CC1CN1)CP(C)C | 3.40 ± 0.03 | -1.60 ± 0.03 |